Computed barriers for different R in [R]C1C=CCC1 with ozone ([3+2] cycloaddition) (gas phase, no zero-point energy; relative to separate molecules; lowest routes found; from a machine-learned potential, ±0.7 kcal/mol)

R = 2-thienyl: C1=CC(c2cccs2)CC1.O=[O+][O-] → c1csc([C@H]2CC[C@H]3OOO[C@H]32)c1

| R | barrier relative to R = H (kcal/mol) | reaction energy (kcal/mol) |
|---|---|---|
| cyclobutyl | -2 | -61 |
| hydroxy | -2 | -60 |
| carboxy | -1 | -59 |
| 2-thienyl | 0 | -59 |
| H | 0 | -61 |
| 2-oxopropyl | 0 | -62 |
| 4-fluorophenyl | 0 | -60 |
| hydroxymethyl | +2 | -60 |
| trifluoromethoxy | +3 | -56 |
(R = H: 2 kcal/mol)